Computed reactions, easiest found (electronic energies, gas phase; products apart; closed-shell steps only; from a machine-learned potential, ±0.7 kcal/mol)

reaction, barrier, reaction energy (kcal/mol)
CPC(N)C/C=C\Cl -> CP.N=CC/C=C\Cl | 58.4 | +19.8
CPC(N)C/C=C\Cl -> CP1[C@H](N)CC[C@H]1Cl | 80.8 | -22.8
C=[N+]([BH2-][C@H]1CCOC1)C[C@@H](C)S -> C[C@@H](S)CN(C)B[C@H]1CCOC1 | 44.4 | -29.9
C=[N+]([BH2-][C@H]1CCOC1)C[C@@H](C)S -> C=NBC1CCOC1.CC(C)S | 84.7 | -4.9